Computed barriers and reaction energies (gas phase, no zero-point energy; machine-learned potential, ±0.8 kcal/mol)

CC1=CO[C:1](=[O:2])C(=O)C1(C)[SH:3]>>CC1=CO[C@@:1]2([OH:2])C(=O)[C@]1(C)[S:3]2
broken S3–H4; formed C1–S3, O2–H4
barrier 49 kcal/mol, energy change 12 kcal/mol

CC1([SH:4])C(=O)[C:3](=O)[O:2]C=[C:1]1C>>C[C@@]1([C@@H:1](C)C=[O:2])C(=O)[C:3](=O)[S:4]1
broken O2–C3, S4–H5; formed C1–H5, C3–S4
barrier 52 kcal/mol, energy change 1 kcal/mol

CC1=COC(=[O:1])[C:2](=O)[C:3]1(C)[SH:4]>>C/C(=C/OC([OH:1])=[C:2]=O)[C:3](C)=[S:4]
broken C2–C3, S4–H5; formed O1–H5
barrier 63 kcal/mol, energy change 54 kcal/mol

CC1=COC(=O)[C:1](=O)[C:2]1(C)[SH:3]>>C/C(=C/OC(=O)[CH:1]=O)[C:2](C)=[S:3]
broken C1–C2, S3–H4; formed C1–H4
barrier 76 kcal/mol, energy change 17 kcal/mol

CC1=COC(=[O:1])[C:2](=O)[C:3]1(S)[CH3:4]>>C/C(=C/OC([OH:1])=[C:2]=O)[C:3](S)=[CH2:4]
broken C2–C3, C4–H5; formed O1–H5
barrier 78 kcal/mol, energy change 60 kcal/mol

CC1=COC(=O)[C:1](=[O:2])C1([CH3:3])[SH:4]>>CC1=COC(=O)[C@:1]2([OH:2])[C@@]1([CH3:3])[S:4]2
broken C3–H5, S4–H6; formed C1–S4, O2–H5, C3–H6
barrier 79 kcal/mol, energy change -3 kcal/mol